Calculated relative energies of isomers, kJ/mol (electronic energies, gas phase; best shapes found; machine-learned potential)

isomer,energy
CCCC(O)C=O,0
C[C@H]1C[C@H](O)CO1,2 ± 1
C=C(O)CC(C)O,8 ± 1
C/C=C/C(O)CO,39 ± 1
CC(C)OCC=O,40 ± 1
C=CCC(O)CO,42 ± 1

---

isomer,energy
CN1C[C@](C)(CCl)C[C@H]1N,0
CN(C=N)CC(C)(C)CCl,18 ± 3
CNCC(C)(CCl)CC=N,59 ± 3

---

isomer,energy
CCC(=N)C(C)OC,0
C/C=C(\N)C(C)OC,2 ± 2
CC[C@]1(N)C[C@@H]1OC,62 ± 2
C/C=C(\[NH3+])[C-](C)OC,280 ± 2

---

isomer,energy
N=C[C@]1(N)CCC[C@H]1Cl,0
N=CC(=N)CCCCCl,43 ± 3
CCCC(Cl)C(=N)C=N,47 ± 3
N[C@@H]1N[C@]12CCC[C@H]2Cl,53 ± 3
N=[C-][C@]1([NH3+])CCC[C@H]1Cl,248 ± 3